Calculated reactions, lowest barriers found (gas phase, no zero-point energy; relative to separate molecules; ±0.8 kcal/mol)

reaction, barrier, reaction energy (kcal/mol)
CC(C)(S)Br.CCN(O)C=N>>CCN(O)C(N)SC(C)(C)Br,21.8,-11.7
CC(C)(S)Br.CCN(O)C=N>>CC[NH+](O)[CH-]NSC(C)(C)Br,51.1,+46.0